Hydrogen transfer between molecules, calculated barrier and reaction energy (gas phase, no zero-point energy; relative to separate molecules; products in contact; closed-shell steps only)

barrier, reaction energy in eV
C#CC(=C)C=O.C=C1C(C)N1O | C#C/C(C)=C/[O-].C=C1C(C)=[N+]1O | 2.08 ± 0.09 | +1.81 ± 0.09
C/C=C1\[C]N(C)N1.N=CP1NC1=O | C/C=C1\C=[N+](C)N1.N=CP1N=C1[O-] | -0.54 ± 0.04 | -0.82 ± 0.04
CONCC#N.O=C(F)N=S | CO/[NH+]=C\C#N.O/C(F)=N/[S-] | 2.08 ± 0.09 | +0.80 ± 0.09
C=C(F)NO.CC(=O)/C=C\S | C/C(F)=[NH+]\O.CC(=O)/C=C\[S-] | 0.62 ± 0.03 | +0.36 ± 0.04
CC(=O)/N=C/S.CCS/N=C/N | CC(=O)/N=C/[S-].CCSNC=[NH2+] | -0.15 ± 0.04 | -0.32 ± 0.04
C/N=C\N.[CH2-][S+](C)C | C/N=C\[NH-].C[S+](C)C | 0.47 ± 0.02 | +0.09 ± 0.03
C/C(S)=C(/N)Cl.N=C=CC(N)=S | CC(S)C(=[NH2+])Cl.N#C/C=C(\N)[S-] | 0.32 ± 0.04 | -0.37 ± 0.04
C=CCC=O.[CH2-][S+](C)C | C=C/C=C/[O-].C[S+](C)C | 0.50 ± 0.03 | +0.03 ± 0.03